[1,3] hydrogen shift: 25 computed examples (electronic energies, gas phase; closed-shell steps only; from a machine-learned potential)

(barrier, reaction energy; kcal/mol)
CC/C(SCO)=C(\N)O>>CC/C(SCO)=C(\[NH3+])[O-]  35.5 ± 0.6  +19.7 ± 0.6
CN(O)CC(=N)O>>CN(O)CC(N)=O  35.8 ± 0.5  -11.9 ± 0.5
C/C=C(\F)[C@@H]1OC(=O)[C@@H]1C>>C/C=C(\F)C1OC(O)=C1C  92.0 ± 0.7  +31.6 ± 0.7
C[CH+]CC1CO1>>CCCC1=[O+]C1  17.2 ± 0.2  -14.8 ± 0.2
CC(C=N)OC(=O)NO>>CC(C=N)O/C(O)=N\O  51.2 ± 0.6  +16.5 ± 0.6
N=C(N)C[N+](=O)[O-]>>N=C(N)/C=[N+](\[O-])O  63.1 ± 0.5  +8.2 ± 0.5
CC(N)(S)CC#N>>CC([NH3+])([S-])CC#N  31.1 ± 0.5  +19.1 ± 0.5
COCC(=N)N>>COC=C(N)N  64.4 ± 0.4  +9.9 ± 0.4
C/N=C/CC(=N)N1NN1>>CN/C=C/C(=N)N1NN1  63.9 ± 0.6  -3.3 ± 0.6
CC1=CCC(N)=C[SiH]1C>>CC1=CCC(=N)C[SiH]1C  64.2 ± 0.6  -0.1 ± 0.6
C=C(NC)OCCC>>CCCO/C(C)=N\C  60.3 ± 0.6  -6.7 ± 0.6
CO[C@@H](C=O)[C@](Cl)(CO)OC>>CO/C(=C/O)C(Cl)(CO)OC  77.4 ± 0.8  +9.6 ± 0.8
B[C@@H]1C(=O)NC(=O)[C@H]1F>>B[C@@H]1C(=O)N=C(O)[C@H]1F  55.7 ± 0.7  +15.2 ± 0.6
CC(=O)SB(N)C(C)C>>C=C(O)SB(N)C(C)C  70.2 ± 0.6  +19.3 ± 0.6
N=C(N)CC(N)=O>>N=C(N)CC(=N)O  46.9 ± 0.5  +13.6 ± 0.5
CN[C@@](C)(N)[C@@](N)(F)S>>CN[C@@](C)(N)[C@@]([NH3+])(F)[S-]  32.9 ± 0.6  +13.6 ± 0.6
N=C(O)C(=O)CCl>>N=C(O)/C(O)=C\Cl  70.0 ± 0.5  +8.1 ± 0.5
COC(C)OC(S)=C=O>>COC(C)[OH+]C([S-])=C=O  47.7 ± 0.6  +41.5 ± 0.6
CN/C(=C/C(=O)S)C1CN1C>>CN/C(=C/C(O)=S)C1CN1C  28.4 ± 0.8  +1.4 ± 0.8
N=C(N)CC1CO1>>NC(N)=CC1CO1  60.8 ± 0.5  +8.1 ± 0.5
COCCC(=N)N>>COCC=C(N)N  61.0 ± 0.5  +8.4 ± 0.5
BCC(PN)C(=C)O>>BCC(PN)C(C)=O  55.9 ± 0.6  -11.6 ± 0.6
N=C(N)CS>>NC(N)=CS  58.7 ± 0.3  +5.2 ± 0.3
C/C(N)=C(/OCN)C(N)=O>>CC(=[NH2+])C(OCN)C(=N)[O-]  61.5 ± 0.8  +30.2 ± 0.7
C=C(C)C(C)=C=CN>>C=C(C)/C(C)=C\C=N  53.5 ± 0.6  -15.1 ± 0.6